Computed reactions, easiest found (gas phase, electronic energies; products apart; closed-shell steps only; from a machine-learned potential)

Reactions of CC[C@](C)(Cl)[C@](C)(O)Br

| product | barrier (kcal/mol) | reaction energy (kcal/mol) |
|---|---|---|
| Br.CCC(C)(Cl)C(C)=O | 30.8 ± 0.7 | +9.4 ± 0.7 |
| C=C(CC)C(C)(O)Br.Cl | 58.2 ± 0.7 | +20.5 ± 0.6 |
| C=C(Br)C(C)(Cl)CC.O | 78.8 ± 0.6 | +18.7 ± 0.6 |

* * *

Reactions of N=C1CC(N)=C(F)C1

| product | barrier (kcal/mol) | reaction energy (kcal/mol) |
|---|---|---|
| N=C1C[C@]2(N)C[C@]12F | 76.5 ± 0.6 | +35.1 ± 0.6 |
| C/C(F)=C(/N)CC#N | 93.2 ± 0.6 | -1.6 ± 0.6 |
| C/C(N)=C(/F)CC#N | 94.2 ± 0.7 | -0.4 ± 0.6 |
| N=C1C[NH2+][C-]=C(F)C1 | 96.1 ± 2.1 | +65.5 ± 0.6 |